Calculated barriers (electronic energies, gas phase; relative to separate molecules; closed-shell steps only; from a machine-learned potential)

product, barrier (kJ/mol)

BrCCCc1ccccc1.C=[N+]=[N-]
BrCCCC1=CC=C[C@@H]2CN=N[C@H]12	115 ± 4  ([3+2] cycloaddition)
BrCCC[C@@]12C=CC=C[C@@H]1N=NC2	123 ± 4  ([3+2] cycloaddition)
C=NN1[C@@H]2C=CC=C[C@@]21CCCBr	203 ± 4  (cycloaddition)
C#[N+][N-]C1C=CC=C(CCCBr)C1	249 ± 4  (addition)

C=CC(C)Br.CCO
CCO[C@@H](C)[C@H](C)Br	211 ± 2  (addition)
CCO[C@@H](C)[C@@H](C)Br	215 ± 2  (addition)
CCOCCC(C)Br	218 ± 2  (addition)
C[C@@H](O)CC[C@@H](C)Br	359 ± 3  (addition)

COCC(Br)COC(F)(F)F
Br.COC/C=C/OC(F)(F)F	275 ± 3  (loss of hydrogen bromide)
C=C(Br)COC.OC(F)(F)F	287 ± 3
COCC(Br)CF.O=C(F)F	313 ± 3
COCCC(Br)OC(F)(F)F	341 ± 3
C.O=CC(Br)COC(F)(F)F	374 ± 9  (loss of methane)

CC/C(C)=C(/C)COC
C=C(C)C(C)CC.C=O	198 ± 2  (loss of formaldehyde)
C=C(C)/C(C)=C/C.CO	276 ± 2  (loss of methanol)
CC[C@@]1(C)C[C@@H]1COC	316 ± 2
C.C=C(C)/C(C)=C/OC	334 ± 8  (loss of methane)

CCO/C(C)=C(/CN)SN
C=C.CC(=O)C(CN)SN	188 ± 3  (loss of ethylene)
C/C=[O+]\[C-](C)C(CN)SN	284 ± 3  ([1,4] hydrogen shift)
CCO[C@@H](C)[C@]1(SN)CN1	319 ± 3

C/C=C(\N=O)[SiH2]C
C=C/C(=N\O)[SiH2]C	86 ± 2  ([1,5] hydrogen shift)
CC=C=NO[SiH2]C	101 ± 2  ([1,3] shift of a group)
C[SiH2]C1=NOC1C	135 ± 2  (ring closure (ring of 4))
C/C=C(\[NH+]=O)[SiH-]C	188 ± 2  ([1,3] hydrogen shift)

CC(C)C1(O)CCN1
CC(C)C(=O)CCN	157 ± 2
CC(C)C1=NCC1.O	227 ± 3  (loss of water)
C=C.CC(C)C(=N)O	309 ± 2  (retro-[2+2] cycloaddition)
CCNC(=O)C(C)C	314 ± 2

C=CO.N#Cc1ccc(CCBr)cc1
N=C(CC=O)c1ccc(CCBr)cc1	102 ± 4  (addition)

CC[SiH](CN=N)NS
C=NN.CC/[SiH]=N/S	168 ± 2
CC[SiH](/C=N\N)NS	240 ± 2  ([1,3] hydrogen shift)
CC[Si]1(NS)CNN1	252 ± 9
CC/[Si](CN[NH-])=[NH+]/S	259 ± 2  ([1,3] hydrogen shift)
CC[SiH](N=[SH+])N(C)[NH-]	352 ± 2

CCO/C=C1\OC[C@@H](O)[C@@H]1C
C=C.C[C@H]1[C@H](O)CO[C@H]1C=O	213 ± 2  (loss of ethylene)
CCO/C=C1\OCC=C1C.O	294 ± 2  (loss of water)
CCO/C=C(/CC)OCC=O	370 ± 2
CCO/C=C(\OC)C(C)C=O	377 ± 2

C=[O+][O-].CC(N)Br
CC(Br)NCOO	-10 ± 2  (addition)

CC(Br)c1ccc(Cl)cc1
Br.C=Cc1ccc(Cl)cc1	200 ± 3  (loss of hydrogen bromide)